Easiest reactions found, calculated (electronic energies, gas phase; products apart; closed-shell steps only; machine-learned potential)

# CCC(Cl)[Si](C)(C)C
1. C/C=C/[Si](C)(C)C.Cl; energy change 17.1 ± 0.6 kcal/mol, barrier 52.8 ± 0.6 kcal/mol  (loss of hydrogen chloride)
2. CCC(C)[Si](C)(C)Cl; energy change -28.7 ± 0.6 kcal/mol, barrier 54.0 ± 0.6 kcal/mol
3. C/C=C\[Si](C)(C)C.Cl; energy change 18.9 ± 0.6 kcal/mol, barrier 54.4 ± 0.6 kcal/mol  (loss of hydrogen chloride)
4. CC(Cl)C[Si](C)(C)C; energy change -1.8 ± 0.6 kcal/mol, barrier 62.3 ± 0.6 kcal/mol
5. C=[Si](C)C.CCCCl; energy change 52.5 ± 0.6 kcal/mol, barrier 92.0 ± 0.6 kcal/mol
6. C.CCC(Cl)=[Si](C)C; energy change 50.7 ± 0.6 kcal/mol, barrier 93.4 ± 0.6 kcal/mol  (loss of methane)
7. C/C=C/Cl.C[SiH](C)C; energy change 32.2 ± 0.6 kcal/mol, barrier 94.5 ± 0.6 kcal/mol
8. C.C=[Si](C)C(Cl)CC; energy change 53.3 ± 0.6 kcal/mol, barrier 95.3 ± 0.6 kcal/mol  (loss of methane)

# C#CC(Cl)CC
1. CCC=C=CCl; energy change -0.6 ± 0.4 kcal/mol, barrier 55.9 ± 0.4 kcal/mol  ([1,3] shift of a group)
2. C#C/C=C\C.Cl; energy change 12.7 ± 0.4 kcal/mol, barrier 56.1 ± 0.4 kcal/mol  (loss of hydrogen chloride)
3. C#C/C=C/C.Cl; energy change 13.2 ± 0.4 kcal/mol, barrier 56.3 ± 0.4 kcal/mol  (loss of hydrogen chloride)
4. C=C.C=C=CCl; energy change 27.9 ± 0.4 kcal/mol, barrier 60.5 ± 0.5 kcal/mol  (loss of ethylene)
5. CCC1C=C1Cl; energy change 19.8 ± 0.4 kcal/mol, barrier 67.4 ± 2.1 kcal/mol
6. C#CCC(C)Cl; energy change -4.1 ± 0.4 kcal/mol, barrier 72.9 ± 0.5 kcal/mol
7. C#CC(C)CCl; energy change -2.1 ± 0.4 kcal/mol, barrier 77.8 ± 0.4 kcal/mol